Calculated barriers (electronic energies, gas phase; from a machine-learned potential)

Start: OC/[S+]=C(/O)C1=[BH-]S1
  C=O.OC(=S)C1BS1   activation energy 118 ± 2 kJ/mol
  OC[S+]1[BH-]=C1C(O)=S   activation energy 172 ± 2 kJ/mol
  OC[S+]1C(O)=C1B[S-]   activation energy 172 ± 2 kJ/mol
  O=C=C1BS1.OCS   activation energy 194 ± 2 kJ/mol

---

Start: C/C=C\CC(=S)CS
  C/C=C\CC1(S)CS1   activation energy 156 ± 2 kJ/mol
  C/C=C\[C@H]1S[C@@H]1CS   activation energy 223 ± 2 kJ/mol
  C/C=C\C=C(\S)CS   activation energy 235 ± 2 kJ/mol
  CC1CCC(=S)CS1   activation energy 249 ± 9 kJ/mol